Substituent effects on [R]CC(=O)OC with imidazole (addition), calculated (gas phase, electronic energies; relative to separate molecules; lowest routes found; ±0.8 kcal/mol)

R = fluoromethyl: COC(=O)CCF.c1c[nH]cn1 → COC(O)(CCF)n1ccnc1

R,barrier / kcal/mol,reaction energy / kcal/mol
hydroxymethyl,49,2
silyl,49,4
2-oxopropyl,50,-1
trifluoromethoxy,51,-1
fluoro,51,-1
cyano,52,0
fluoromethyl,52,4